[1,3] hydrogen shift, calculated barrier and reaction energy (gas phase, no zero-point energy; closed-shell steps only)

(barrier, reaction energy; kcal/mol)
CCC(=O)C(S)N(C)C → CCC(=O)C([S-])[NH+](C)C: 30.3 ± 0.6, 11.5 ± 0.6
CCC(C)(F)C(N)=S → CCC(C)(F)C(=N)S: 42.2 ± 0.6, 14.0 ± 0.6
CS(=O)(=O)OCCC(N)=O → CS(=O)(=O)OCCC(=N)O: 49.0 ± 0.7, 14.1 ± 0.7
C[C@H]1C(=O)[C@H](C=O)BC=C1Cl → CC1C(Cl)=CBC(C=O)=C1O: 51.8 ± 0.8, -15.4 ± 0.8
CC(C)C/N=C(\F)NN → CC(C)CN/C(F)=N/N: 52.8 ± 0.6, 0.3 ± 0.6
C/[O+]=C/Cl → C=[O+]CCl: 54.6 ± 0.3, 8.8 ± 0.3
CS(=O)(=O)C1CSCS1 → CS(=O)(O)=C1CSCS1: 55.9 ± 0.6, 39.7 ± 0.6
NC1=NOCC1N=C=O → N=C1NOCC1N=C=O: 61.9 ± 0.6, 9.4 ± 0.6
NC(/C=N/P)CO → N/C(=C/NP)CO: 66.7 ± 0.5, 2.3 ± 0.5
CC(=O)/C=C(\C)C(C)(N)O → CC(O)=C=C(C)C(C)(N)O: 69.9 ± 0.7, 24.0 ± 0.7
CC(=O)NC1CSCS1 → C=C(O)NC1CSCS1: 70.6 ± 0.6, 27.3 ± 0.6
CC(=O)C1NCC1=O → C=C(O)C1NCC1=O: 74.4 ± 0.6, 13.8 ± 0.6
CCC(=O)CCCP → C/C=C(\O)CCCP: 74.5 ± 0.6, 10.5 ± 0.6
C=CC1=C(N)C(=O)[SiH2]O1 → C=Cc1o[siH]c(O)c1N: 76.4 ± 0.7, 23.1 ± 0.6
CCC1=CCC1=C(C)C → CCC1=CC=C1C(C)C: 86.8 ± 0.4, 36.4 ± 0.4